[3,3] sigmatropic shift: 12 computed examples (gas phase, electronic energies; closed-shell steps only; from a machine-learned potential)

reaction energy in kJ/mol
- COC(Cc1cccs1)(OC)C(C)=O → C=C1SC=CC1OC(C)=C(OC)OC: +190 ± 4
- CC(C)=C=COC/C=C\N → C=CC(N)C(C=O)=C(C)C: -108 ± 3
- C=C(N)OC/C(CC)=C(/C)Cl → C=C(CC)C(C)(Cl)CC(N)=O: -132 ± 3
- C=NOC(C)=C=C(C)N → CC#CC(C)(N)CN=O: +31 ± 3
- O=C1C2=CCC=C1OC2 → C=C1C(=O)C(=O)[C@@H]2C[C@H]12: -346 ± 2
- C=C=NC(=C=CC)CC → CCC#CC(C)CC#N: -131 ± 3
- C=CC(Br)/[S+]=C\C=[B-](O)O → OB(O)C(C=S)C/C=C/Br: +19 ± 3
- CC#CC(C[N+](=O)[O-])(OC)OC → C=[N+]([O-])OC(C)=C=C(OC)OC: +82 ± 4
- CC#CC(CC(=O)OC)(OC)OC → C=C(OC)OC(C)=C=C(OC)OC: +136 ± 2
- C=CCC(OC)(OC)C(C)=O → C=CCOC(C)=C(OC)OC: +114 ± 2
- C=C[C@@H]1CN=C[C@H]1C → C=N[C@@H]1CC=C[C@@H]1C: +16 ± 2
- C=C1CN=C2CC=C1C2 → C=C=C1C[C@@]2(N=C)C[C@@H]12: -11 ± 3